Easiest computed reactions found for NC=C=O, by partner (electronic energies, gas phase; reactants and products apart; closed-shell steps only; from a machine-learned potential)

- ammonia → N/C=C(\[NH3+])[O-] (barrier 0.8 ± 0.3 kcal/mol, reaction energy -1.8 ± 0.3 kcal/mol)
- acetic acid → CC(=O)O/C(O)=C/N (barrier 6.1 ± 0.6 kcal/mol, reaction energy -16.3 ± 0.6 kcal/mol)
- hydrogen bromide → NCC(=O)Br (barrier 9.9 ± 0.3 kcal/mol, reaction energy -35.3 ± 0.4 kcal/mol)
- phosphine → [NH2+]=CC([O-])=[PH3] (barrier 10.4 ± 0.4 kcal/mol, reaction energy 7.6 ± 0.4 kcal/mol)
- pyrrole → N/C=C(\[O-])C1C=CC=[NH+]1 (barrier 11.4 ± 0.7 kcal/mol, reaction energy 9.8 ± 0.7 kcal/mol)
- methylenetrimethylphosphorane → CP(C)(C)(C)NC=C=O (barrier 12.0 ± 0.6 kcal/mol, reaction energy -10.3 ± 0.7 kcal/mol)
- methyl azide → C/N=C(\[O-])C=[NH2+].N#N (barrier 16.1 ± 2.1 kcal/mol, reaction energy -70.4 ± 0.6 kcal/mol)
- furan → N[C@H]1C(=O)[C@@H]2OC=C[C@H]12 (barrier 16.9 ± 0.8 kcal/mol, reaction energy -11.5 ± 0.6 kcal/mol)
- aniline → N/C=C(/O)Nc1ccccc1 (barrier 23.7 ± 0.8 kcal/mol, reaction energy -20.1 ± 0.8 kcal/mol)
- methanol → CO/C(O)=C/N (barrier 26.4 ± 0.4 kcal/mol, reaction energy -22.1 ± 0.4 kcal/mol)
- hydrogen cyanide → N=CC(=O)C=N (barrier 29.9 ± 0.4 kcal/mol, reaction energy -18.9 ± 0.4 kcal/mol)
- hydrazine → N=CC=O.NN (barrier 46.5 ± 0.4 kcal/mol, reaction energy -7.8 ± 0.4 kcal/mol)